Calculated reactions, lowest barriers found (gas phase, no zero-point energy; products apart; closed-shell steps only; from a machine-learned potential, ±3 kJ/mol)

# O=c1cc(C2CC2)[nH]c(=O)[nH]1

| product | barrier (kJ/mol) | reaction energy (kJ/mol) |
|---|---|---|
| O=c1cc(C2CC2)nc(O)[nH]1 | 183 | 36 |
| N=C(C=C=O)C1CC1.N=C=O | 281 | 243 |
| O=C1CC(C2CC2)=NC(=O)N1 | 350 | 51 |
| O=C1CC(C2CC2)=[NH+]C([O-])=N1 | 353 | 168 |
| N=C(O)/C=C(\N=C=O)C1CC1 | 427 | 158 |

# O=c1cc(CCl)[nH]c(=O)[nH]1

| product | barrier (kJ/mol) | reaction energy (kJ/mol) |
|---|---|---|
| O=c1nc(O)cc(CCl)[nH]1 | 187 | 48 |
| O=c1cc(CCl)[nH]c(O)n1 | 206 | 72 |
| N=C(C=C=O)CCl.N=C=O | 276 | 243 |
| O=C1C=C(CCl)N=C([O-])[NH2+]1 | 355 | 185 |
| O=C1CC(CCl)=NC(=O)N1 | 366 | 64 |
| O=C1NC(O)=C/C(=C/Cl)N1 | 453 | 86 |

# C[Si](C)(C)c1cc(=O)[nH]c(=O)[nH]1

| product | barrier (kJ/mol) | reaction energy (kJ/mol) |
|---|---|---|
| C[Si](C)(C)c1cc(=O)[nH]c(O)n1 | 196 | 51 |
| C[Si](C)(C)c1cc(=O)nc(O)[nH]1 | 207 | 74 |
| C[Si](C)(C)C(=N)C=C=O.N=C=O | 291 | 259 |
| C[Si](C)(C)n1ccc(=O)[nH]c1=O | 342 | -64 |
| C[Si](C)(C)C1=CC(=O)[NH2+]C([O-])=N1 | 362 | 197 |
| C[Si](C)(C)/C(=C/C(=N)O)N=C=O | 412 | 154 |

# O=c1cc(Br)[nH]c(=O)[nH]1

| product | barrier (kJ/mol) | reaction energy (kJ/mol) |
|---|---|---|
| O=c1nc(O)cc(Br)[nH]1 | 185 | 46 |
| O=c1cc(Br)nc(O)[nH]1 | 188 | 36 |
| O=c1cc(Br)[nH]c(O)n1 | 209 | 74 |
| N=C(Br)C=C=O.N=C=O | 256 | 211 |
| Br.O=C1C=C=NC(=O)N1 | 328 | 304 |

# COc1ccc(-c2cc(=O)[nH]c(=O)[nH]2)cc1

| product | barrier (kJ/mol) | reaction energy (kJ/mol) |
|---|---|---|
| COc1ccc(-c2cc(=O)[nH]c(O)n2)cc1 | 188 | 43 |

# C=C(C)c1cc(=O)[nH]c(=O)[nH]1

| product | barrier (kJ/mol) | reaction energy (kJ/mol) |
|---|---|---|
| C=C(C)c1cc(=O)[nH]c(O)n1 | 186 | 40 |
| C=C(C)C1=CC(=O)[NH2+]C([O-])=N1 | 347 | 186 |
| C=C(C)C1=NC(=O)NC(=O)C1 | 363 | 57 |
| CC1=C=CC(=O)NC(=N)OC1 | 429 | 263 |

# O=Cc1cc(=O)[nH]c(=O)[nH]1

| product | barrier (kJ/mol) | reaction energy (kJ/mol) |
|---|---|---|
| O=Cc1cc(O)nc(=O)[nH]1 | 208 | 51 |
| O=Cc1cc(=O)nc(O)[nH]1 | 229 | 69 |
| N=C(C=O)C=C=O.N=C=O | 287 | 243 |
| O=CC1=CC(=O)[NH2+]C([O-])=N1 | 366 | 198 |

# Cc1cc(=O)[nH]c(=O)[nH]1

| product | barrier (kJ/mol) | reaction energy (kJ/mol) |
|---|---|---|
| Cc1cc(O)nc(=O)[nH]1 | 184 | 46 |
| CC(=N)C=C=O.N=C=O | 282 | 247 |
| CC1=CC(=O)[NH2+]C([O-])=N1 | 353 | 188 |
| CC1=NC(=O)NC(=O)C1 | 357 | 64 |

# C=Cc1cc(=O)[nH]c(=O)[nH]1

| product | barrier (kJ/mol) | reaction energy (kJ/mol) |
|---|---|---|
| C=Cc1cc(=O)nc(O)[nH]1 | 215 | 74 |
| C=CC(=N)C=C=O.N=C=O | 287 | 249 |
| C=CC1=CC(=O)[NH2+]C([O-])=N1 | 357 | 183 |
| C=CC1=[NH+]C([O-])=NC(=O)C1 | 359 | 174 |
| C=CC1=NC(=O)NC(=O)C1 | 368 | 61 |

# CS(=O)c1cc(=O)[nH]c(=O)[nH]1

| product | barrier (kJ/mol) | reaction energy (kJ/mol) |
|---|---|---|
| O=C1CC2(CS2=O)NC(=O)N1 | 292 | 30 |
| CS(=O)C1=CC(=O)[NH2+]C([O-])=N1 | 347 | 177 |
| CS(=O)C(=N)CC(=O)N=C=O | 377 | 129 |
| CS(=O)/C(=C/C(=N)O)N=C=O | 438 | 145 |

# COc1cc(=O)[nH]c(=O)[nH]1

| product | barrier (kJ/mol) | reaction energy (kJ/mol) |
|---|---|---|
| COc1cc(O)nc(=O)[nH]1 | 182 | 46 |
| C[OH+]c1cc(=O)[nH]c([O-])n1 | 266 | 243 |
| COC(=N)C=C=O.N=C=O | 277 | 215 |
| COC1=CC(=O)[NH2+]C([O-])=N1 | 345 | 159 |
| COC1=NC(=O)NC(=O)C1 | 373 | 21 |

# O=c1cc(-c2ccc(F)cc2)[nH]c(=O)[nH]1

| product | barrier (kJ/mol) | reaction energy (kJ/mol) |
|---|---|---|
| N=C(C=C=O)c1ccc(F)cc1.N=C=O | 293 | 246 |